[R]CCC(=O)O ([1,3] hydrogen shift): computed barriers against R (electronic energies, gas phase; closed-shell steps only; lowest routes found; from a machine-learned potential)

R = formyl: O=CCCC(=O)O → O=CCC=C(O)O

barrier, eV
CN(C)CCC(=O)O → CN(C)CC=C(O)O: 2.08 ± 0.02
O=CCCC(=O)O → O=CCC=C(O)O: 3.01 ± 0.01
O=C(O)CCOC(F)(F)F → OC(O)=CCOC(F)(F)F: 3.19 ± 0.03
O=C(O)CC[SiH3] → OC(O)=CC[SiH3]: 3.21 ± 0.02
COCCC(=O)O → COCC=C(O)O: 3.22 ± 0.01
CSCCC(=O)O → CSCC=C(O)O: 3.23 ± 0.02
O=C(O)CCc1ccncc1 → OC(O)=CCc1ccncc1: 3.25 ± 0.03
O=C(O)CCCCO → OCCCC=C(O)O: 3.25 ± 0.01
C=CCCC(=O)O → C=CCC=C(O)O: 3.25 ± 0.01
O=C(O)CCc1ccc(C(F)(F)F)cc1 → OC(O)=CCc1ccc(C(F)(F)F)cc1: 3.25 ± 0.05
CC(=O)CCC(=O)O → CC(=O)CC=C(O)O: 3.27 ± 0.01
O=C(O)CCCF → OC(O)=CCCF: 3.27 ± 0.02
CCC(=O)O → CC=C(O)O: 3.27 ± 0.01
C#CCCC(=O)O → C#CCC=C(O)O: 3.28 ± 0.01
NC(=O)CCC(=O)O → NC(=O)CC=C(O)O: 3.28 ± 0.02
NCCCC(=O)O → NCCC=C(O)O: 3.29 ± 0.02
O=C(O)CCc1cccs1 → OC(O)=CCc1cccs1: 3.30 ± 0.03
O=C(O)CCO → OCC=C(O)O: 3.31 ± 0.01
O=C(O)CCC1CC1 → OC(O)=CCC1CC1: 3.34 ± 0.01
O=C(O)CCB(O)O → OB(O)CC=C(O)O: 3.34 ± 0.02
COCCCC(=O)O → COCCC=C(O)O: 3.35 ± 0.01
CP(C)CCC(=O)O → CP(C)CC=C(O)O: 3.38 ± 0.02
CC(C)CCC(=O)O → CC(C)CC=C(O)O: 3.39 ± 0.01
C[Si](C)(C)CCC(=O)O → C[Si](C)(C)CC=C(O)O: 3.40 ± 0.03
CC#CCCC(=O)O → CC#CCC=C(O)O: 3.42 ± 0.01